Ring opening, calculated (gas phase, electronic energies)

(reaction energy; kcal/mol)
COc1ccc([C@H]2N[C@@H]2N)cc1 → COc1ccc(/C=[NH+]/[CH-]N)cc1: 17.4 ± 0.9
CO[C@H]1N[C@@H]1C → C[CH-]/[NH+]=C/OC: 30.2 ± 0.4
CC(C)[C@H]1N[C@H]1C(N)=O → CC(C)/C=[NH+]/C=C(/N)[O-]: 10.4 ± 0.6
CC1(N(N)C#N)CC=C1CO → C=C/C(CO)=C(/C)N(N)C#N: -3.0 ± 0.8
CC[C@H]1N[C@H]1c1ccco1 → CC[CH-]/[NH+]=C/c1ccco1: 13.6 ± 0.7
C=C1NC(C)N1C → C=C([N-]C)/[NH+]=C\C: 28.1 ± 0.5
CC1=C2CO[C@H]2[C@@H]1F → C/C(=C\F)C1=COC1: -32.0 ± 0.6
FC[C@H]1N[C@H]1c1ccccc1 → FC/C=[NH+]\[CH-]c1ccccc1: 14.3 ± 0.8
Br[C@H]1N[C@@H]1c1cccs1 → Br[CH-]/[NH+]=C/c1cccs1: 16.6 ± 0.7
O=C[C@H]1N[C@H]1c1ccncc1 → [O-]/C=C/[NH+]=C/c1ccncc1: 3.9 ± 0.8